Lowest calculated barriers found (gas phase, no zero-point energy; products apart; ±0.7 kcal/mol)

{
  "reactant": "COC(F)=C=C=C1C=CC1",
  "reactions_kcal_mol": [
    {
      "product": "C=CC=C=C=C=C(F)OC",
      "barrier": 36.1,
      "reaction_energy": -1.4,
      "type": "ring opening"
    },
    {
      "product": "C=O.FC#C/C=C1/C=CC1",
      "barrier": 55.1,
      "reaction_energy": 22.5,
      "type": "loss of formaldehyde"
    },
    {
      "product": "COC(F)=C=CC1=CC=C1",
      "barrier": 85.3,
      "reaction_energy": 27.9,
      "type": "[1,3] hydrogen shift"
    }
  ]
}